[1,5] shift of a group, calculated barrier (electronic energies, gas phase; closed-shell steps only)

barrier in kcal/mol
Sc1cccc(CCl)c1>>C=C1C=CC(Cl)C(S)=C1  71.4 ± 0.6
FC(F)c1cccc(CCl)c1>>C=C1C=CC(Cl)C(C(F)F)=C1  69.9 ± 0.8
C=C1C([C@@H](O)CCN)=C[C@H]1Cl>>NCCC(O)C1=C(CCl)C=C1  65.6 ± 2.1
COC(=O)c1cccc(CCl)c1>>C=C1C=CC(Cl)C(C(=O)OC)=C1  71.5 ± 0.8
O=C(O)c1cccc(CCl)c1>>C=C1C=CC(Cl)C(C(=O)O)=C1  71.9 ± 0.8
Cn1cccc1C#N>>CC1(C#N)C=CC=N1  66.4 ± 0.6
C[Si](C)(C)c1cccc(CCl)c1>>C=C1C=CC(Cl)C([Si](C)(C)C)=C1  67.1 ± 0.8
C=C/C([SiH2]C)=C(\C)SS>>C[SiH2]/C(=C/CS)C(C)=S  50.4 ± 0.6
CCC1=CCN(C)C=C1>>CCC1=CC=NCC1C  61.4 ± 0.7
CC1NC(O)=CC1=S>>CC1S/C1=C/C(=N)O  39.5 ± 0.6